Loss of ethane: 10 computed examples (gas phase, no zero-point energy; products apart; closed-shell steps only; from a machine-learned potential)

barrier, reaction energy in kJ/mol
CCC(SC)/C(Cl)=C(/C)S | CC.CS/C=C(\Cl)C(C)=S | 286 ± 3 | 72 ± 3
CCN(C)C(C)(S)CC | CC.CCN(C)C(C)=S | 309 ± 3 | 0 ± 3
CCC(N)(N)/C(C)=C(/N)[SiH3] | CC.CC(C(N)=[SiH2])=C(N)N | 322 ± 3 | 150 ± 3
C=C1CCOC1(O)CC | C=C1CCOC1=O.CC | 345 ± 2 | 1 ± 2
CCC(O)OCN(C)S | CC.CN(S)COC=O | 356 ± 3 | 7 ± 3
CBCN(O)C(C)(CC)NN | CBCN(O)/C(C)=N\N.CC | 378 ± 3 | 31 ± 3
CC/C(=N/CN)NCCO | CC.NCN=C=NCCO | 404 ± 3 | 79 ± 3
CCC(N)CC(C)(C)CO | CC.CC(C)(CO)CC=N | 418 ± 3 | 70 ± 3
CCC(N)(C#CC(=O)Cl)SC | CC.CSC(=N)C#CC(=O)Cl | 449 ± 3 | 66 ± 3
C=CCOC(C)(CC)C(=C)C | C=CCOC(=C)C(=C)C.CC | 469 ± 2 | 71 ± 2